Lowest calculated barriers found (gas phase, electronic energies; products apart)

Reactant: CC1=CC(F)=CC(C)(O)N1
Product: CC(=N)/C=C(F)\C=C(/C)O
Reaction energy: +18.3 ± 0.7 kcal/mol
Barrier: 35.0 ± 0.7 kcal/mol

Reactant: CC1=CC(F)=CC(C)(O)N1
Product: CC(=N)/C=C(F)\C=C(\C)O
Reaction energy: +13.4 ± 0.8 kcal/mol
Barrier: 35.8 ± 0.7 kcal/mol

Reactant: CC1=CC(F)=CC(C)(O)N1
Product: Cc1cc(F)cc(C)n1.O
Reaction energy: -10.1 ± 0.7 kcal/mol
Barrier: 36.1 ± 0.7 kcal/mol

Reactant: CC1=CC(F)=CC(C)(O)N1
Product: CC1=NC(C)(O)CC(F)=C1
Reaction energy: +1.7 ± 0.7 kcal/mol
Barrier: 52.9 ± 0.7 kcal/mol

Reactant: CC1=CC(F)=CC(C)(O)N1
Product: C[C@@H]1C=C(F)[C@H]2O[C@@]2(C)N1
Reaction energy: +26.4 ± 0.7 kcal/mol
Barrier: 72.2 ± 0.7 kcal/mol

Reactant: C=C(CC(C)C)OC=O
Product: CC(C)CC(=O)CC=O
Reaction energy: -3.1 ± 0.4 kcal/mol
Barrier: 52.1 ± 0.4 kcal/mol

Reactant: C=C(CC(C)C)OC=O
Product: C#CCC(C)C.O=CO
Reaction energy: +26.6 ± 0.4 kcal/mol
Barrier: 57.0 ± 0.4 kcal/mol

Reactant: C=C(CC(C)C)OC=O
Product: C=C(C)OC=O.C=CC
Reaction energy: +24.3 ± 0.4 kcal/mol
Barrier: 60.8 ± 0.4 kcal/mol

Reactant: C=C(CC(C)C)OC=O
Product: C=C=CC(C)C.O=CO
Reaction energy: +26.3 ± 0.4 kcal/mol
Barrier: 61.0 ± 0.4 kcal/mol

Reactant: C=C(CC(C)C)OC=O
Product: C=C(O)CC(C)C.[C-]#[O+]
Reaction energy: +5.6 ± 0.4 kcal/mol
Barrier: 64.5 ± 0.4 kcal/mol

Reactant: C=C(CC(C)C)OC=O
Product: C=CCC(C)C.O=C=O
Reaction energy: -17.6 ± 0.4 kcal/mol
Barrier: 78.6 ± 0.4 kcal/mol

Reactant: C=C(CC(C)C)OC=O
Product: C=C(O)CC(C)CC=O
Reaction energy: +6.5 ± 0.4 kcal/mol
Barrier: 82.5 ± 0.4 kcal/mol

Reactant: C=C(CC(C)C)OC=O
Product: CC(C)/C=C1/COCO1
Reaction energy: +14.8 ± 0.4 kcal/mol
Barrier: 90.2 ± 2.0 kcal/mol

Reactant: CCC1(Cl)OC=C(C)S1
Product: C/C=C1\OC=C(C)S1.Cl
Reaction energy: +16.9 ± 0.6 kcal/mol
Barrier: 27.1 ± 0.6 kcal/mol

Reactant: CCC1(Cl)OC=C(C)S1
Product: C/C=C(\Cl)O/C=C(/C)S
Reaction energy: +22.3 ± 0.6 kcal/mol
Barrier: 49.2 ± 0.7 kcal/mol

Reactant: CCC1(Cl)OC=C(C)S1
Product: C/C=C(/Cl)O/C=C(/C)S
Reaction energy: +22.3 ± 0.6 kcal/mol
Barrier: 62.3 ± 0.6 kcal/mol

Reactant: CCC1(Cl)OC=C(C)S1
Product: CC1=COC(C)(CCl)S1
Reaction energy: +0.8 ± 0.6 kcal/mol
Barrier: 68.6 ± 0.6 kcal/mol

Reactant: CCC1(Cl)OC=C(C)S1
Product: C/C=C(\Cl)OCC(C)=S
Reaction energy: +22.4 ± 0.6 kcal/mol
Barrier: 72.7 ± 0.6 kcal/mol

Reactant: CC/C(C)=C(\N)NO
Product: C=C(CC)C(=N)N.O
Reaction energy: -34.0 ± 0.6 kcal/mol
Barrier: 36.5 ± 2.1 kcal/mol

Reactant: CC/C(C)=C(\N)NO
Product: CC/C(C)=C(\N)[NH2+][O-]
Reaction energy: +19.8 ± 0.6 kcal/mol
Barrier: 53.1 ± 0.6 kcal/mol